[R]CC(=O)SC with cyanomethanide (addition): computed barriers for 13 substituents R (electronic energies, gas phase; relative to the pair in contact; lowest routes found; ±0.8 kcal/mol)

R = dimethylamino: CSC(=O)CN(C)C.[CH2-]C#N → CSC([O-])(CC#N)CN(C)C

| R | barrier (kcal/mol) | reaction energy (kcal/mol) |
|---|---|---|
| H | 0.9 | -22.6 |
| trimethylsilyl | 1.0 | -19.0 |
| amino | 1.3 | -23.7 |
| propargyl | 1.4 | -24.4 |
| dimethylamino | 1.7 | -23.8 |
| tert-butyl | 1.8 | -19.2 |
| methoxy | 2.2 | -24.4 |
| cyclobutyl | 2.4 | -20.7 |
| chloro | 4.6 | -25.6 |
| 4-methylphenyl | 5.0 | -22.9 |
| propynyl | 5.7 | -22.2 |
| phenoxy | 5.8 | -20.4 |
| ethynyl | 5.8 | -23.4 |